Calculated relative energies of isomers, kcal/mol (electronic energies, gas phase; best shapes found; machine-learned potential, ±0.7 kcal/mol)

| isomer | energy |
|---|---|
| CC1(C)[C@@H](N)CC[C@@H]1F | 0.0 |
| CCC(F)C(C)(C)C=N | 11.0 |
| CC(C)C(F)CCC=N | 12.3 |

| isomer | energy |
|---|---|
| C/C=N/C(NC)=C(/C)CO | 0.0 |
| CC/N=C(\NC)C1(C)CO1 | 5.3 |
| CCN1OCC(C)=C1NC | 27.1 |